Isomers by computed energy, kJ/mol (gas phase, no zero-point energy; best shapes found)

CC(=O)OC/C(=N/O)c1ccco1  0
CC(=O)OC/C(=N\O)c1ccco1  12 ± 4
CC(=O)OCC1=NO[C@@H]2C=CO[C@H]12  28 ± 4
CC(=O)OCC(N=O)c1ccco1  82 ± 4
CC(=O)OCC(=C=C/C=C\O)N=O  210 ± 4

CCC1CCC=N1  0
C/C=C/N=C/CC  62 ± 2
C=CC/N=C/CC  90 ± 2
C/C=C/N1CC1C  146 ± 2
C=C[CH-]/[NH+]=C/CC  195 ± 2

CC1(C)CBc2sccc21  0
C=C(C)CBc1cccs1  68 ± 3
C=C(C)/C=[BH-]/C1=[S+]CC=C1  197 ± 9
C[C@@]12CB[C@@]13C=C[C@@H](C2)S3  225 ± 3

CS[C@@]1(C)C[C@@H](C)C1=O  0
C=C(SC)C(=O)C(C)C  4 ± 3
CSC1=C(C(C)C)OC1  101 ± 3
[CH-]=C([SH+]C)C(=O)C(C)C  297 ± 3

C/C=C(\C(=N)O)C(=S)C(=O)F  0
C=C/C(C(=S)C(=O)F)=C(\N)O  7 ± 3
C=CC1=C(C(=O)F)SC1(N)O  19 ± 3
C=C/C(C(=S)C(=O)F)=C(\[NH3+])[O-]  65 ± 3
C=C[C@@]1(C(N)=O)C(=S)[C@@]1(O)F  111 ± 3
C=C/C(C(=N)[OH2+])=C(\[S-])C(=O)F  210 ± 3

COC1(F)C=C1  0
COC1C=C1F  51 ± 2
C=[O+][CH-]/C=C/F  83 ± 9